Computed reactions, easiest found (electronic energies, gas phase; relative to separate molecules; from a machine-learned potential, ±0.03 eV)

Start: CB1C=C1N.CC(C=O)CBr
* C=C(N)B(C)O/C=C(/C)CBr, barrier 1.11 eV; ΔE -2.20 eV
* CB1C(=N)[C@H]1[C@H](O)[C@H](C)CBr, barrier 1.53 eV; ΔE 0.60 eV
* C[C@H](CBr)[C@H](C)OB1C=C1N, barrier 1.99 eV; ΔE -1.53 eV